Calculated reactions, lowest barriers found (gas phase, electronic energies; relative to separate molecules; products apart, ions in contact; closed-shell steps only)

Reactions of CCCC(C=O)C(C)=O
→ C/C(O)=C\C=O.C=CC: Ea = 59.1 ± 0.4 kcal/mol   energy change 28.3 ± 0.4 kcal/mol  (loss of propene)
→ C=C1O[C@@H](O)[C@H]1CCC: Ea = 62.5 ± 0.4 kcal/mol   energy change 22.0 ± 0.4 kcal/mol
→ C=C(O)C(C=O)CCC: Ea = 69.5 ± 0.4 kcal/mol   energy change 11.1 ± 0.4 kcal/mol  ([1,3] hydrogen shift)
→ C=O.CC/C=C/C(C)=O: Ea = 74.2 ± 0.4 kcal/mol   energy change 27.3 ± 0.4 kcal/mol  (loss of formaldehyde)

---

Reactions of O=C1C/C(=C\Br)CCS1
→ OC1=C/C(=C\Br)CCS1: Ea = 61.6 ± 0.6 kcal/mol   energy change 8.5 ± 0.6 kcal/mol  ([1,3] hydrogen shift)
→ O=C=C/C(=C\Br)CCS: Ea = 65.3 ± 0.6 kcal/mol   energy change 23.0 ± 0.6 kcal/mol
→ O=CC/C(=C\Br)CC=S: Ea = 70.1 ± 0.7 kcal/mol   energy change 28.7 ± 0.6 kcal/mol
→ C=C/C(=C/Br)CC(O)=S: Ea = 72.6 ± 0.6 kcal/mol   energy change 17.4 ± 0.6 kcal/mol
→ C=C/C(=C/Br)CC(=O)S: Ea = 76.7 ± 2.2 kcal/mol   energy change 14.5 ± 0.6 kcal/mol
→ C=C1CC(=O)C1Br.C=S: Ea = 87.9 ± 0.6 kcal/mol   energy change 57.4 ± 0.6 kcal/mol
→ O=C1CC(Br)=CCCS1: Ea = 96.5 ± 0.7 kcal/mol   energy change 2.5 ± 0.6 kcal/mol

---

Reactions of O=[N+]([O-])/C=C/C([O-])F
→ O=CC(F)C=[N+]([O-])[O-]: Ea = 4.5 ± 0.6 kcal/mol   energy change -2.8 ± 0.6 kcal/mol  ([1,2] shift of a group)
→ [O-][C@@H](F)[C@@H]1C=[N+]([O-])O1: Ea = 35.3 ± 0.6 kcal/mol   energy change 22.0 ± 0.6 kcal/mol  (ring closure (ring of 4))

---

Reactions of CCCOBr.O=C(Br)N1PS1
→ Br.CCC[O-].O=C(Br)[N+]1=PS1: Ea = 38.2 ± 2.2 kcal/mol   energy change 23.4 ± 2.2 kcal/mol  (loss of hydrogen bromide)
→ OC(Br)(CCCOBr)N1PS1: Ea = 81.3 ± 0.8 kcal/mol   energy change -7.9 ± 0.8 kcal/mol  (addition)

---

Reactions of CC/C=C(/CC)[SiH](C)S
→ CC/C=C/CC.C[SiH]=S: Ea = 44.3 ± 0.6 kcal/mol   energy change 25.6 ± 0.6 kcal/mol
→ C.CC/C=C(/CC)[SiH]=S: Ea = 54.5 ± 0.6 kcal/mol   energy change 22.1 ± 0.6 kcal/mol  (loss of methane)
→ CCC1=CCC[Si]1(C)S.[H][H]: Ea = 75.8 ± 0.6 kcal/mol   energy change 8.7 ± 0.6 kcal/mol  (loss of hydrogen)
→ C.C=C/C(CC)=[Si](/C)S: Ea = 83.4 ± 2.1 kcal/mol   energy change 37.6 ± 0.6 kcal/mol  (loss of methane)
→ C.C/C=C\C(CC)=[SiH]/S: Ea = 86.1 ± 0.6 kcal/mol   energy change 48.6 ± 0.6 kcal/mol  (loss of methane)

---

Reactions of OC1CC=NC1=S
→ O=C1CC=NC1S: Ea = 43.6 ± 0.5 kcal/mol   energy change -3.8 ± 0.5 kcal/mol
→ C=C/N=C1/SC1O: Ea = 46.7 ± 0.5 kcal/mol   energy change 28.2 ± 0.5 kcal/mol  ([1,5] shift of a group)
→ OC1C=CN=C1S: Ea = 57.6 ± 0.6 kcal/mol   energy change 5.7 ± 0.5 kcal/mol
→ C/C=N\C(=S)C=O: Ea = 93.1 ± 0.5 kcal/mol   energy change 8.5 ± 0.5 kcal/mol

---

Reactions of COC(=O)C(N)CC1CC1
→ CO[C@@]1(O)N[C@@H]1CC1CC1: Ea = 68.6 ± 0.7 kcal/mol   energy change 36.4 ± 0.7 kcal/mol
→ COC(=O)/C=C/C1CC1.N: Ea = 69.8 ± 0.7 kcal/mol   energy change 13.5 ± 0.7 kcal/mol  (loss of ammonia)
→ CC1CC1.COC(=O)C=N: Ea = 74.5 ± 2.1 kcal/mol   energy change 21.9 ± 0.7 kcal/mol
→ C=O.NC(C=O)CC1CC1: Ea = 81.8 ± 0.7 kcal/mol   energy change 35.9 ± 0.7 kcal/mol  (loss of formaldehyde)

---

Reactions of c1csc([C@@H]2C[C@H]2C2CC2)c1
→ C1=C[C@@H]2SC1=CC[C@H]2C1CC1: Ea = 90.6 ± 0.8 kcal/mol   energy change 40.6 ± 0.8 kcal/mol  ([1,5] shift of a group)
→ c1csc([C@H]2[C@@H]3CCC[C@@H]32)c1: Ea = 101.0 ± 2.2 kcal/mol   energy change -24.2 ± 0.8 kcal/mol
→ C=C=CC(=S)[C@@H]1C[C@H]1C1CC1: Ea = 107.2 ± 0.8 kcal/mol   energy change 40.5 ± 0.8 kcal/mol